Computed reactions, easiest found (gas phase, electronic energies; products apart; machine-learned potential)

Reactions of CC1=NC1(O)F

| product | barrier (kJ/mol) | reaction energy (kJ/mol) | kind |
|---|---|---|---|
| CC(=N)C(=O)F | 131 ± 9 | -148 ± 2 |  |
| CC1=NC1=O.F | 171 ± 2 | +35 ± 2 | loss of hydrogen fluoride |
| C/C=N/C(=O)F | 182 ± 2 | -145 ± 2 |  |
| CC1(F)N=C1O | 204 ± 2 | +5 ± 2 | [1,3] shift of a group |
| C=C1N=C1O.F | 255 ± 2 | +116 ± 2 | loss of hydrogen fluoride |
| [C-]#[N+]C(C)(O)F | 289 ± 2 | -60 ± 2 |  |
| CC1(O)N=C1F | 299 ± 2 | +41 ± 2 | [1,3] shift of a group |
| C=C1N=C1F.O | 333 ± 2 | +162 ± 2 | loss of water |

---

Reactions of CNC(C)=C=CC=O

| product | barrier (kJ/mol) | reaction energy (kJ/mol) | kind |
|---|---|---|---|
| C=[NH+]/C(C)=C/C=C\[O-] | 140 ± 2 | +14 ± 2 | [1,4] hydrogen shift |
| C/N=C(\C)C1=CC1O | 196 ± 2 | +104 ± 2 |  |
| C=N.CC#CCC=O | 229 ± 2 | +100 ± 2 |  |

---

Reactions of CC(=C/O)/C(C)=C(/C)Cl

| product | barrier (kJ/mol) | reaction energy (kJ/mol) | kind |
|---|---|---|---|
| C/C(C=O)=C(\C)C(C)Cl | 124 ± 3 | -30 ± 3 | [1,5] hydrogen shift |
| C.CC(Cl)=C=C(C)C=O | 327 ± 3 | +100 ± 3 | loss of methane |